Calculated start, saddle point and product (electronic energies, gas phase; machine-learned potential, ±0.03 eV)

C/C=C1/CC2OCON12 → CCC1=NC(OC=O)C1

Start (Å)
C -0.55 -0.78 2.35
C -1.21 -0.21 1.14
C -0.70 -0.28 -0.08
C -1.05 0.20 -1.47
C 0.40 -0.17 -1.84
O 1.34 0.88 -1.79
C 1.76 0.96 -0.45
O 1.72 -0.36 0.05
N 0.54 -0.89 -0.54
H -1.24 -1.43 2.89
H -0.25 0.01 3.05
H 0.34 -1.34 2.09
H -2.16 0.29 1.25
H -1.80 -0.39 -1.99
H -1.27 1.26 -1.57
H 0.59 -0.76 -2.73
H 2.78 1.32 -0.41
H 1.08 1.60 0.13

Saddle point (Å), 1.96 eV above the start
C -0.21 -0.58 2.17
C -0.95 0.12 1.11
C -0.91 -0.39 -0.20
C -1.14 0.26 -1.53
C 0.17 -0.52 -1.80
O 1.28 0.36 -1.57
C 1.57 0.69 -0.23
O 2.14 -0.20 0.50
N -0.06 -1.34 -0.59
H -0.43 -1.65 2.17
H -0.37 -0.14 3.15
H 0.87 -0.53 1.90
H -1.54 1.00 1.31
H -2.01 -0.14 -2.05
H -1.09 1.34 -1.62
H 0.36 -1.03 -2.74
H 2.07 1.67 -0.26
H 0.55 0.98 0.34

Product (Å), -2.18 eV from the start
C -1.01 -0.60 2.55
C -1.54 0.14 1.34
C -0.62 0.08 0.18
C -0.70 0.65 -1.22
C 0.63 -0.12 -1.33
O 1.73 0.73 -1.59
C 2.88 0.12 -1.91
O 3.04 -1.06 -2.04
N 0.52 -0.51 0.10
H -0.87 -1.66 2.33
H -1.70 -0.51 3.39
H -0.04 -0.20 2.85
H -2.51 -0.26 1.03
H -1.51 0.31 -1.86
H -0.58 1.73 -1.29
H 0.66 -0.99 -1.99
H 3.66 0.87 -2.05
H -1.72 1.20 1.57

Bond lengths, start to saddle to product (Å; atoms in order): C7-H18 1.09, 1.20, 5.87; O8-N9 1.43, 2.70, 3.34; C2-H18 3.09, 1.89, 1.09